Reactions found by calculation (gas phase, no zero-point energy; products apart)

reactant: F[CH:1]1C=C(Br)[O:2][C:3](=S)[S:4]1
product: F/[CH:1]=C\C(Br)=[O:2].S=[C:3]=[S:4]
bonds: broken C1–S4, O2–C3
reaction energy: -0.48 ± 0.03 eV
barrier: 1.28 ± 0.03 eV

reactant: S=[C:4]1S[CH:2]([F:1])C=C(Br)[O:3]1
product: S=[C:4](S/[CH:2]=C\C(Br)=[O:3])[F:1]
bonds: broken F1–C2, O3–C4; formed F1–C4
reaction energy: -0.41 ± 0.03 eV
barrier: 2.38 ± 0.03 eV

reactant: S=C1O[C:3](Br)=C[CH:2]([F:1])S1
product: S=C1O[C:3](Br)([F:1])C=[CH:2]S1
bonds: broken F1–C2; formed F1–C3
reaction energy: -0.31 ± 0.03 eV
barrier: 2.48 ± 0.03 eV

reactant: S=C1O[C:4](Br)=[CH:3][CH:2]([F:1])S1
product: S=C1O[C@@:4]2(Br)[C@@H:2](S1)[C@H:3]2[F:1]
bonds: broken F1–C2; formed F1–C3, C2–C4
reaction energy: 0.47 ± 0.03 eV
barrier: 2.56 ± 0.03 eV

reactant: C(S[OH:3])C1C[C:2]1=[O:1]
product: C1S[O:3][C@:2]2([OH:1])C[C@H]12
bonds: broken O3–H4; formed O1–H4, C2–O3
reaction energy: -0.50 ± 0.02 eV
barrier: 1.74 ± 0.02 eV

reactant: O=[C:1]1C(CS[OH:3])[CH2:2]1
product: O=[C:1]1C([CH3:2])CS[O:3]1
bonds: broken C1–C2, O3–H4; formed C1–O3, C2–H4
reaction energy: -2.03 ± 0.02 eV
barrier: 1.99 ± 0.02 eV

reactant: O=[C:1]1C[CH:2]1CS[OH:3]
product: O=[C:1]1C[CH2:2]CS[O:3]1
bonds: broken C1–C2, O3–H4; formed C1–O3, C2–H4
reaction energy: -1.91 ± 0.02 eV
barrier: 2.09 ± 0.02 eV

reactant: O=C1CC1[CH2:1][S:2][OH:3]
product: O=C1CC1[CH:1]=[S:2].[OH2:3]
bonds: broken C1–H4, S2–O3; formed O3–H4
reaction energy: 0.11 ± 0.02 eV
barrier: 2.51 ± 0.02 eV

reactant: C=CC(O)C([OH:1])=[S:2]
product: C=CC(O)C(=[O:1])[SH:2]
bonds: broken O1–H3; formed S2–H3
reaction energy: -0.18 ± 0.02 eV
barrier: 1.24 ± 0.02 eV

reactant: O[CH:2](C=[CH2:1])[C:3](=S)[OH:4]
product: O/[CH:2]=C\[CH3:1].S=[C:3]=[O:4]
bonds: broken C2–C3, O4–H5; formed C1–H5
reaction energy: -0.62 ± 0.02 eV
barrier: 1.61 ± 0.02 eV

reactant: C=CC([OH:1])[C:2](O)=[S:3]
product: C=C[C@@H]1[O:1][C@@:2]1(O)[SH:3]
bonds: broken O1–H4; formed O1–C2, S3–H4
reaction energy: 0.92 ± 0.02 eV
barrier: 2.23 ± 0.02 eV

reactant: C=C[CH:1](O)[C:2](O)=S
product: C=C[C:1](=[OH+])[CH:2](O)[S-]
bonds: broken C1–H3; formed C2–H3
reaction energy: 2.33 ± 0.09 eV
barrier: 2.41 ± 0.02 eV

reactant: C=C[CH:1](O)C(O)=[S:2]
product: C=C/[C:1](O)=C(/O)[SH:2]
bonds: broken C1–H3; formed S2–H3
reaction energy: 0.19 ± 0.02 eV
barrier: 2.54 ± 0.02 eV